Calculated reactions and barriers (gas phase, electronic energies; relative to separate molecules; machine-learned potential, ±4 kJ/mol)

C1CC12O[NH:1]S2.NCC1=C[CH2:2][O:3]1 → NC/C(=C/[CH2:2][NH+:1]1OC2(CC2)S1)[O-:3] (two become one): broken C2-O3; formed N1-C2; barrier 95 kJ/mol; energy change -65 kJ/mol